Loss of acetaldehyde, calculated reaction energy and barrier (gas phase, electronic energies; products apart; closed-shell steps only; ±0.7 kcal/mol)

(reaction energy, barrier; kcal/mol)
C=CC(N)(OCC)C(C)=S → C=C/C(N)=C(/C)S.CC=O: +4.0, 32.8
C/C=C(\Cl)C(N)OCC → CC/C(Cl)=C/N.CC=O: +3.2, 41.2
CCOC(C#CC=O)CC → CC=O.CCC=C=CC=O: -1.2, 42.4
C=CC(N)(OCC)C(C)=S → C/C=C(\N)C(C)=S.CC=O: -4.0, 46.0
C=C(Br)/C(=N/C)OC(C)=O → C=NC(=O)C(=C)Br.CC=O: +30.3, 54.2
CC(=S)CSC(C)OCN → CC(=S)CSCN.CC=O: +7.1, 55.1
C/C=C(\O)[C@H](N=C=N)[C@H](C)O → C/C=C(O)/C=N/C=N.CC=O: +11.9, 60.4
CC[C@]1(C(C)=O)C[C@H](C)P1 → CC=O.CCC1=PC(C)C1: +27.9, 69.1
CC(=O)N(C)/N=C\N → C/N=N/C=N.CC=O: +43.4, 75.5
CC(=O)C1(CS)C=CC1 → CC=O.SCC1=CC=C1: +64.5, 83.5
CN[C@](C)([C@@H](C)O)[C@@H](C)S → CC=O.CN[C@@H](C)[C@@H](C)S: +13.1, 86.3
C[C@H](O)[C@@H]([SiH3])[C@@](F)(Cl)C=S → CC=O.FC(Cl)(C=S)C[SiH3]: +12.1, 88.4